Computed reactions and barriers (gas phase, electronic energies; reactants and products apart; machine-learned potential)

C=[C:1]=[CH:2][C@](Cl)([C@](C)(F)OC)[SH:3]>>C=[CH:1][C@@H:2]1[C@](Cl)([C@](C)(F)OC)[S:3]1
broken S3–H4; formed C1–H4, C2–S3
barrier 40.5 ± 2.1 kcal/mol, reaction energy -16.9 ± 0.8 kcal/mol

C=C=C[C@@:1]([C@@](C)(F)OC)([SH:2])[Cl:3]>>C=C=C[C:1](C(C)(F)OC)=[S:2].[ClH:3]
broken C1–Cl3, S2–H4; formed Cl3–H4
barrier 41.0 ± 0.8 kcal/mol, reaction energy 9.9 ± 0.8 kcal/mol

C=C=C[C@](S)(Cl)[C@@:1](F)([CH3:2])[O:3]C>>C=C=CC(S)(Cl)[C:1](F)=[CH2:2].C[OH:3]
broken C1–O3, C2–H4; formed O3–H4
barrier 74.4 ± 0.8 kcal/mol, reaction energy 27.7 ± 0.8 kcal/mol


CP1CBNS1.[C]1CCC([OH:1])=[N:2]1>>CP1CBNS1.[C]1CCC(=[O:1])[NH:2]1
broken O1–H3; formed N2–H3
barrier 11.9 ± 0.8 kcal/mol, reaction energy -32.9 ± 0.8 kcal/mol